Computed reactions, easiest found (gas phase, no zero-point energy; relative to the pair in contact; products in contact; closed-shell steps only; machine-learned potential, ±0.6 kcal/mol)

CC#C/C=C\C#N.[Cl-]
  C#CC#CC.Cl.[C-]#N   barrier 75.2 kcal/mol, reaction energy 60.9 kcal/mol  (loss of hydrogen chloride)
  CC#C/C=C/Cl.[C-]#N   barrier 75.2 kcal/mol, reaction energy 39.3 kcal/mol  (substitution at carbon)
  N#C/C=C/Cl.[C-]#CC   barrier 91.8 kcal/mol, reaction energy 65.3 kcal/mol  (substitution at carbon)
  C#CC.C#CC#N.[Cl-]   barrier 97.1 kcal/mol, reaction energy 34.7 kcal/mol
  CCl.[C-]#C/C=C\C#N   barrier 104.9 kcal/mol, reaction energy 50.9 kcal/mol  (substitution at carbon)

N#C/C=C/C#N.[Cl-]
  Cl.N#C/[C-]=C/C#N   barrier 34.1 kcal/mol, reaction energy 28.0 kcal/mol  (hydrogen transfer between molecules)

N#C/C=C\Br.[Cl-]
  N#C/C=C/Cl.[Br-]   barrier 35.0 kcal/mol, reaction energy -2.1 kcal/mol  (substitution at carbon)

N#C/C=C\c1ccncc1.[Cl-]
  Clc1ccncc1.[CH-]=CC#N   barrier 86.9 kcal/mol, reaction energy 76.1 kcal/mol  (substitution at carbon)

N#C/C=C\S.[C-]#N
  C#N.N#C/C=[C-]\S   barrier 14.1 kcal/mol, reaction energy 13.5 kcal/mol  (hydrogen transfer between molecules)
  N#CC(=N)/C=C\[S-]   barrier 18.0 kcal/mol, reaction energy -23.2 kcal/mol  (addition)

CS(=O)(=O)/C=C\C#N.[C-]#N
  C#N.CS(=O)([O-])=C=CC#N   barrier 12.6 kcal/mol, reaction energy 10.7 kcal/mol  (hydrogen transfer between molecules)
  C#N.C=S(=O)([O-])/C=C\C#N   barrier 17.4 kcal/mol, reaction energy 14.0 kcal/mol  (hydrogen transfer between molecules)